Loss of methanethiol: 11 computed examples (gas phase, electronic energies; reactants and products apart; closed-shell steps only; machine-learned potential)

(barrier, reaction energy; kJ/mol)
- CC=C=C(N)SC → CC=C=C=N.CS: 256 ± 2, 115 ± 2
- CCN[C@@H](SC)[C@H](Cl)NC → CC/N=C/C(Cl)NC.CS: 248 ± 3, 76 ± 3
- CSC1CN1 → C1=NC1.CS: 289 ± 2, 133 ± 1
- C/C=C\SCS → C=CC=S.CS: 269 ± 9, 79 ± 2
- C/C=C/C(O)(PC)SC → C/C=C/C(=O)PC.CS: 179 ± 3, 37 ± 3
- COC[C@@H](C)[C@H](C)SC → C/C=C(\C)COC.CS: 280 ± 3, 86 ± 3
- O/C(F)=C\CCS → C=CC(=O)F.CS: 258 ± 2, 14 ± 2
- CN(C)C.CSC1CN1 → C1=NC1.CN(C)C.CS: 167 ± 3, 133 ± 3
- CSC(C)C → C=CC.CS: 286 ± 2, 102 ± 2
- C#C[C@@H](C)[C@@H]1CN[C@@H]1SC → C#C[C@@H](C)[C@H]1C=NC1.CS: 219 ± 3, 86 ± 3
- CSC(C)(O)N(C#N)/C=C/F → CC(=O)N(C#N)/C=C/F.CS: 174 ± 3, 0 ± 3